Loss of ketene, calculated (electronic energies, gas phase; products apart; closed-shell steps only; ±0.03 eV)

reaction energy, barrier in eV
- C/N=C(\CCC(=O)O)OC(C)=O → C=C=O.CNC(=O)CCC(=O)O: 0.58, 1.51
- C#COCC(O)ONC → C=C(O)ONC.C=C=O: -0.89, 1.74
- C/N=C(\COc1ccccc1)OC(C)=O → C/N=C(/O)COc1ccccc1.C=C=O: 1.26, 2.98
- C/N=C\COC(C)=O → C/N=C\CO.C=C=O: 1.77, 3.34
- C=C(O)[C@]1(C)N[C@H]1C → C=C=O.C[C@H]1N[C@H]1C: 0.94, 3.74
- C/N=C(\CCC(C)=O)Oc1ccccc1 → C=C=O.CC/C(=N\C)Oc1ccccc1: 1.27, 4.05